Calculated reaction energies (electronic energies, gas phase; relative to separate molecules; closed-shell steps only; ±1 kcal/mol)

C/C=N/C(N)=O.FCCC1=NN(F)O1
→ C/C=N/C(=N)OC1(CCF)NN(F)O1: ΔE +5 kcal/mol  (addition)